Computed reactions, easiest found (electronic energies, gas phase; products apart; ±0.04 eV)

**CC(=O)OC(O)Cc1ccncc1**
* CC(=O)O.O=CCc1ccncc1, reaction energy 0.65 eV, Ea = 0.96 eV